Easiest reactions found, calculated (gas phase, electronic energies; relative to separate molecules; closed-shell steps only; ±0.8 kcal/mol)

**CC(=O)OC#N.CS**
  CSC(C)(O)OC#N   energy change -4.2 kcal/mol   Ea = 39.9 kcal/mol
  CSC(=N)OC(C)=O   energy change -27.1 kcal/mol   Ea = 43.5 kcal/mol


**COc1ccc(C#N)cc1.CS**
  COc1ccc([C]NSC)cc1   energy change 42.8 kcal/mol   Ea = 57.7 kcal/mol
  COC1=C[C@H](SC)[C@@H](C#N)C=C1   energy change 12.9 kcal/mol   Ea = 58.9 kcal/mol
  COC1=CC(SC)C(=C=N)C=C1   energy change 32.5 kcal/mol   Ea = 61.0 kcal/mol